Computed reactions and their energies (gas phase, no zero-point energy; products apart; ±0.7 kcal/mol)

CO/C(=N/[OH:4])[CH2:3][O:2]C#[C:1]C → COC(N=[O:4])=[CH2:3].C[CH:1]=C=[O:2] (fragmentation): broken O2-C3, O4-H5; formed C1-H5; reaction energy 0.8 kcal/mol

C[C:1]#[C:2]OC/C(=N\O)[O:3][CH3:4] → C[C:1](=[C:2]1OC/C(=N\O)[O:3]1)[CH3:4] (rearrangement): broken O3-C4; formed C1-C4, C2-O3; reaction energy -48.3 kcal/mol

CC#COC/[C:1](=N\[OH:2])OC → CC#COC[CH:1](N=[O:2])OC ([1,3] hydrogen shift): broken O2-H3; formed C1-H3; reaction energy 21.7 kcal/mol